Computed reactions, easiest found (gas phase, no zero-point energy; products apart; closed-shell steps only)

reaction, barrier, reaction energy (kcal/mol)
C#CC(C=O)/C=C/CN >> C=C1[C@@H](/C=C\N)[C@H]1C=O  55 ± 1  -7 ± 1
C#CC(C=O)/C=C/CN >> NC/C=C/c1ccoc1  56 ± 1  -38 ± 1
C#CC(C=O)/C=C/CN >> NCC1C=CC(C=O)=C1  59 ± 1  -40 ± 1
C#CC(C=O)/C=C/CN >> NC/C=C/C1=C=COC1  63 ± 1  27 ± 1
C#CC(C=O)/C=C/CN >> C#CC(C=O)/C=[C-]/C[NH3+]  68 ± 1  66 ± 1
C#CC(C=O)/C=C/CN >> C#C[C@@H](C=O)C[C@H]1CN1  74 ± 1  8 ± 1
C=CC(C=O)SC >> C/C=C/C=O.C=S  42 ± 1  21 ± 1
C=CC(C=O)SC >> C=C/C=C/O.C=S  44 ± 1  30 ± 1
C=CC(C=O)SC >> C=C/C=C\O.C=S  45 ± 1  30 ± 1
C=CC(C=O)SC >> C=C/C(=C\O)SC  71 ± 1  3 ± 1
C=CC(C=O)SC >> C#C.CS/C=C/O  71 ± 1  46 ± 1
C/C=C/C(C=O)C(C)(C)C >> C=C[C@@H]1[C@H](O)[C@H]1C(C)(C)C  53 ± 1  17 ± 1
C/C=C/C(C=O)C(C)(C)C >> C/C=C/C=C/O.C=C(C)C  56 ± 1  26 ± 1
C/C=C/C(C=O)C(C)(C)C >> C=C(C)C.CC/C=C\C=O  57 ± 1  21 ± 1
C/C=C/C(C=O)C(C)(C)C >> C/C=C/C(=C\O)C(C)(C)C  71 ± 1  4 ± 1
C/C=C/C(C=O)C(C)(C)C >> C[C@@H]1C[C@@H](C=O)C(C)(C)C1  101 ± 1  -16 ± 1
O=CC/C=C/C1CCC1 >> C1=CC(C2CCC2)OC1  64 ± 1  0 ± 1
O=CC/C=C/C1CCC1 >> O/C=C/C=C/C1CCC1  66 ± 1  3 ± 1
O=CC/C=C/C1CCC1 >> O[C@@H]1C[C@H]1C=C1CCC1  71 ± 1  18 ± 1
O=CC/C=C/C1CCC1 >> C#CC1CCC1.C=CO  72 ± 1  44 ± 1
O=CC/C=C/C1CCC1 >> CCC/C=C/C=C/C=O  75 ± 2  -13 ± 1
O=C/C=C/C(C=O)[N+](=O)[O-] >> O=C/C=C/[CH-][N+](=O)O.[C-]#[O+]  40 ± 1  2 ± 1
O=C/C=C/C(C=O)[N+](=O)[O-] >> O=C/C=C/C(C=O)ON=O  41 ± 1  0 ± 1
O=C/C=C/C(C=O)[N+](=O)[O-] >> O=C/C=C/C(C=O)=[N+](\[O-])O  53 ± 1  0 ± 1
O=C/C=C/C(C=O)[N+](=O)[O-] >> O=CC=C=CC=O.O=NO  58 ± 1  20 ± 1
C=CC(C=O)P(C)C >> C/C=C/C=O.C=PC  43 ± 1  26 ± 1
C=CC(C=O)P(C)C >> C/C=C\P(C)C.[C-]#[O+]  48 ± 1  0 ± 1
C=CC(C=O)P(C)C >> C=C/C(=C/O)P(C)C  66 ± 1  3 ± 1
C=CC(C=O)P(C)C >> CP(C)C1=CCOC1  66 ± 1  2 ± 1
C=CC(C=O)P(C)C >> CP(C)C1C=CCO1  68 ± 1  4 ± 1
C#CCC(C=O)/C=C/C1CCC1 >> C=C1CC1(C=O)/C=C/C1CCC1  78 ± 1  2 ± 1
C#CCC(C=O)/C=C/C1CCC1 >> O[C@@H]1C=C=C[C@H]1/C=C/C1CCC1  83 ± 1  43 ± 2
NC(=O)C(C=O)/C=C/C1CC1 >> N=C=O.O/C=C/C=C/C1CC1  42 ± 1  21 ± 1
NC(=O)C(C=O)/C=C/C1CC1 >> N=C=O.O=C/C=C/CC1CC1  59 ± 1  13 ± 1
NC(=O)C(C=O)/C=C/C1CC1 >> C=CC/C=C/C(C=O)C(N)=O  64 ± 2  -4 ± 1